Isomers, calculated energies in kcal/mol (gas phase, no zero-point energy; best shapes found; machine-learned potential)

| isomer | energy |
|---|---|
| CC(=O)NCC(=O)F | 0.0 |
| CC1(F)NCC(=O)O1 | 4.5 ± 0.6 |
| C=C(F)NCC(=O)O | 21.6 ± 0.6 |

| isomer | energy |
|---|---|
| CN(C)CC(=O)OC1(O)COC(=O)C1 | 0.0 |
| COC(=O)CC(=O)OC(=O)CN(C)C | 5.1 ± 1.0 |
| CO/C(O)=C/C(=O)OC(=O)CN(C)C | 13.1 ± 1.0 |

| isomer | energy |
|---|---|
| COCC(=O)OC(C)=O | 0.0 |
| CO/C=C(/O)OC(C)=O | 17.7 ± 0.4 |
| C=C(O)OC(=O)COC | 19.8 ± 0.4 |

| isomer | energy |
|---|---|
| C/N=C1/CCC1O | 0.0 |
| C=CC(=C)N(C)O | 30.9 ± 0.5 |
| CN(O)C1=CCC1 | 38.1 ± 0.5 |

| isomer | energy |
|---|---|
| C=C(C)[SiH2]O | 0.0 |
| CC(C)=[SiH]O | 22.6 ± 0.3 |
| CC1(C)O[SiH2]1 | 27.6 ± 0.3 |

| isomer | energy |
|---|---|
| CONC(C)C(=O)P | 0.0 |
| COC(=P)C(C)NO | 6.3 ± 0.6 |
| CO[C@]1(P)ON[C@@H]1C | 16.6 ± 0.6 |